[1,3] hydrogen shift: 15 computed examples (gas phase, no zero-point energy; closed-shell steps only; machine-learned potential)

(barrier; eV)
CCC(=N)[O-] → C/C=C(/N)[O-]: 2.46 ± 0.02
CC(=O)C1CNC=N1 → C/C(O)=C1/CNC=N1: 3.09 ± 0.02
C[BH2-]C(C)(C#[O+])C#CC → CBC(C)(C#CC)C=O: 0.33 ± 0.03
C=C(O)N(O)C(=N)S → C=C(O)N(O)C(N)=S: 1.39 ± 0.02
CC(=O)C(=O)SCC(C)C → C=C(O)C(=O)SCC(C)C: 3.13 ± 0.03
NC(=O)C1=C(S)C(=O)CO1 → N=C(O)C1=C(S)C(=O)CO1: 2.19 ± 0.03
N=C/C=C(Br)/N=C(/N)Cl → N=C/C=C(\Br)NC(=N)Cl: 2.18 ± 0.03
COC(=O)CPN → CO/C(O)=C\PN: 3.11 ± 0.02
CC(C)(C)C/C=N/S → CC(C)(C)/C=C/NS: 2.84 ± 0.02
CC1(C)CCC(=O)C1C=S → CC1(C)CCC(O)=C1C=S: 2.95 ± 0.03
CC1NCN(O)CC1=O → CC1=C(O)CN(O)CN1: 3.24 ± 0.03
CCC(=O)C(O)C=S → CCC(=O)/C(O)=C\S: 2.20 ± 0.02
CCN1C=NC(S)OS1 → CCN1C=[NH+]C([S-])OS1: 1.28 ± 0.03
CC(=O)CNC(C)(O)F → C/C(O)=C\NC(C)(O)F: 2.90 ± 0.03
CSCC(P)=C=C(C)OC#N → CSCC(=P)/C=C(/C)OC#N: 2.12 ± 0.03